Computed reactions, easiest found (gas phase, electronic energies; products apart)

reaction, barrier, reaction energy (kJ/mol)
CC[C@H]1B[C@@H](O)O1>>CCC1[BH2-]OC=[O+]1,181 ± 2,-182 ± 2
CON1C=CCC1C=O>>C=O.O=CC1CCC=N1,111 ± 3,-114 ± 3
CON1C=CCC1C=O>>CO.O=CC1=NC=CC1,186 ± 9,-114 ± 3
CON1C=CCC1C=O>>CON1[C@H]2C=C[C@@H]1[C@@H]2O,270 ± 3,+124 ± 3
C#C[C@]1(C)CCO[C@H](Br)O1>>CC(=C=CBr)CCOC=O,125 ± 3,-55 ± 3
C#C[C@]1(C)CCO[C@H](Br)O1>>C#CC(C)(CCBr)OC=O,247 ± 3,-39 ± 3
C#C[C@]1(C)CCO[C@H](Br)O1>>C#CC(=C)CCOC(O)Br,249 ± 3,+44 ± 3
C#C[C@]1(C)CCO[C@H](Br)O1>>C#C[C@](C)(C=C)O[C@H](O)Br,340 ± 3,+55 ± 3